Addition, calculated reaction energy (gas phase, electronic energies; relative to separate molecules; closed-shell steps only; ±0.7 kcal/mol)

(reaction energy; kcal/mol)
C#[N+][O-].FC(F)(F)[SiH2]Cl>>O/N=C\[SiH](Cl)C(F)(F)F  -39.3
C1=CCC=C1.OC[SiH2]Cl>>OC[Si@H](Cl)[C@H]1C=CCC1  -29.2
Cl[SiH2]Cl.c1ccoc1>>Cl[SiH](Cl)C1C=CCO1  -9.3
CO[SiH2]Cl.c1c[nH]cn1>>CO[Si@H](Cl)[C@H]1N=CCN1  0.1
CC(=O)[SiH2]Cl.c1ccncc1>>CC(=O)[Si@H](Cl)[C@@H]1C=CCC=N1  -1.1
Cl[SiH2]c1cccs1.Oc1ccccc1>>OC1=C[C@H]([Si@H](Cl)c2cccs2)C=CC1  -2.8
C=CC(=C)OC.C=CC[SiH2]Cl>>C=CC[SiH](Cl)C/C(=C/C)OC  -29.8
C=CO.Cl[SiH2]c1ccco1>>C=C(O)C1([SiH2]Cl)C=CCO1  -4.2
FC[SiH2]Cl.c1ccoc1>>F[C@H]([SiH2]Cl)[C@@H]1C=CCO1  -6.4
CP(C)C.O=C(O)C[SiH2]Cl>>CP(C)CC(O)(O)C[SiH2]Cl  -0.3